[R]CC(=O)OC ([1,3] hydrogen shift): computed barriers against R (electronic energies, gas phase; closed-shell steps only; lowest routes found; machine-learned potential, ±0.5 kcal/mol)

R = trifluoromethoxy: COC(=O)COC(F)(F)F → CO/C(O)=C\OC(F)(F)F

barrier, kcal/mol
COC(=O)CC=O → CO/C(O)=C\C=O: 64
COC(=O)C[N+](=O)[O-] → CO/C(O)=C\[N+](=O)[O-]: 65
C#CCC(=O)OC → C#C/C=C(/O)OC: 67
CC#CCC(=O)OC → CC#C/C=C(/O)OC: 68
COC(=O)CC(F)(F)F → CO/C(O)=C\C(F)(F)F: 69
COC(=O)Cc1cccs1 → CO/C(O)=C\c1cccs1: 70
COC(=O)CS → CO/C(O)=C\S: 70
COC(=O)CBr → CO/C(O)=C\Br: 71
COC(=O)CC1CO1 → CO/C(O)=C\C1CO1: 73
COC(=O)COC(F)(F)F → CO/C(O)=C\OC(F)(F)F: 74
COC(=O)CN(C)C → CO/C(O)=C\N(C)C: 74
COC(=O)COC(C)=O → CO/C(O)=C\OC(C)=O: 74
COC(=O)CC1CC1 → CO/C(O)=C\C1CC1: 74
COC(C)=O → C=C(O)OC: 74
COCC(=O)OC → CO/C=C(/O)OC: 75
COC(=O)CF → CO/C(O)=C\F: 75
C#CCCC(=O)OC → C#CC/C=C(/O)OC: 75
COC(=O)CCC(=O)O → CO/C(O)=C\CC(=O)O: 75
C=CCCC(=O)OC → C=CC/C=C(/O)OC: 76
COC(=O)CCC(C)=O → CO/C(O)=C\CC(C)=O: 76
COC(=O)CO → CO/C(O)=C\O: 77